Easiest computed reactions found for O=C(O)CCS, by partner (gas phase, electronic energies; relative to separate molecules; products in contact; closed-shell steps only; machine-learned potential)

barrier and reaction energy in kcal/mol
silane → OC(CCS)O[SiH3]   40.9 ± 0.5   -22.7 ± 0.5
N,N-dimethylvinylamine → CC(SCCC(=O)O)N(C)C   17.5 ± 0.8   -19.3 ± 0.8
methylamine → CNC(O)(O)CCS   34.9 ± 0.6   1.1 ± 0.6
1,3-butadiene → OC1(CCS)CC=CCO1   41.0 ± 0.7   -7.2 ± 0.7
phosphine → OC(O)(P)CCS   56.8 ± 0.5   7.4 ± 0.5
vinyl alcohol → O=CCC(O)(O)CCS   27.7 ± 0.6   -7.6 ± 0.6
formonitrile oxide → O=C(O)CCS/C=N\O   16.2 ± 0.6   -33.0 ± 0.6
formic acid → O=COC(O)(O)CCS   15.8 ± 0.6   4.1 ± 0.6
hydrogen bromide → OC(O)(Br)CCS   21.6 ± 0.5   3.3 ± 0.6
methyl vinyl ether → COC(C)OC(=O)CCS   24.8 ± 0.7   -19.4 ± 0.7
2-methoxybutadiene → C=CC(C)(OC)OC(=O)CCS   30.9 ± 0.8   -8.3 ± 0.8
nitrone → CN(O)CSCCC(=O)O   10.1 ± 0.7   -18.4 ± 0.7
formaldehyde oxide → O=C(O)CCSCOO   -5.5 ± 0.6   -52.1 ± 0.6
hydrazine → NNC(O)(O)CCS   36.2 ± 0.6   -2.9 ± 0.6
ozone → O=[S+]CCC(=O)O.[O-]O   11.8 ± 0.7   -49.8 ± 2.1